Computed reactant, transition state and product (gas phase, no zero-point energy; ±0.6 kcal/mol)

CCN(C=O)CCN → CCN1CCNC1O

Reactant (Å):
C -2.142 -1.144 -1.157
C -1.551 -0.164 -0.156
N -0.197 0.227 -0.507
C -0.005 1.339 -1.255
O -0.894 2.042 -1.694
C 0.913 -0.534 0.013
C 1.276 -0.168 1.446
N 1.812 1.187 1.489
H -2.195 -0.681 -2.140
H -3.148 -1.435 -0.857
H -1.534 -2.046 -1.229
H -1.528 -0.602 0.844
H -2.152 0.741 -0.116
H 1.060 1.546 -1.436
H 0.674 -1.598 -0.052
H 1.780 -0.363 -0.629
H 0.376 -0.197 2.061
H 1.959 -0.929 1.838
H 2.770 1.203 1.165
H 1.813 1.549 2.431

Transition state (Å), 48.5 kcal/mol above it:
C -2.070 -1.311 -0.917
C -1.401 -0.150 -0.204
N -0.045 0.060 -0.715
C 0.483 1.401 -0.496
O -0.347 2.361 -0.085
C 0.935 -0.839 -0.133
C 1.343 -0.183 1.204
N 1.279 1.245 0.865
H -2.115 -1.115 -1.987
H -3.083 -1.451 -0.543
H -1.530 -2.246 -0.769
H -1.412 -0.322 0.882
H -1.945 0.775 -0.376
H 1.184 1.653 -1.301
H 0.531 -1.841 -0.009
H 1.810 -0.903 -0.784
H 0.622 -0.403 1.988
H 2.334 -0.473 1.544
H 2.177 1.715 0.858
H 0.333 2.002 1.038

Product (Å), at 12.9 kcal/mol:
C -2.105 -1.261 -0.701
C -1.342 -0.109 -0.073
N -0.043 0.075 -0.725
C 0.606 1.340 -0.392
O -0.235 2.444 -0.368
C 0.950 -0.891 -0.261
C 1.490 -0.310 1.060
N 1.207 1.126 0.928
H -2.229 -1.089 -1.767
H -3.089 -1.353 -0.242
H -1.591 -2.212 -0.568
H -1.243 -0.266 1.010
H -1.906 0.809 -0.219
H 1.350 1.536 -1.170
H 0.518 -1.882 -0.155
H 1.753 -0.947 -0.997
H 0.964 -0.719 1.924
H 2.552 -0.515 1.185
H 2.032 1.694 1.053
H -0.555 2.502 0.537

Changing bonds at start, saddle and product (Å; atoms numbered as listed): N8-H20 1.01, 1.22, 2.27; C4-N8 3.29, 1.58, 1.47; O5-H20 4.96, 1.36, 0.96